Computed reactions, easiest found (gas phase, no zero-point energy; reactants and products apart; closed-shell steps only)

{
  "reactant": "C/C(Cl)=C/OS.O=C=C=CN=O",
  "reactions_kj_mol": [
    {
      "product": "C[C@]1(Cl)C(=C=O)C=NO[C@H]1OS",
      "barrier": 49,
      "reaction_energy": -308,
      "error": 9,
      "type": "[4+2] cycloaddition"
    },
    {
      "product": "C[C@]1(Cl)ON=CC(=C=O)[C@H]1OS",
      "barrier": 53,
      "reaction_energy": -292,
      "error": 9,
      "type": "[4+2] cycloaddition"
    },
    {
      "product": "C=C(Cl)C(OS)C(O)=C=CN=O",
      "barrier": 115,
      "reaction_energy": -62,
      "error": 9,
      "type": "addition"
    },
    {
      "product": "C[C@](Cl)(C=O)[C@@]1(S)C=NOC1=O",
      "barrier": 125,
      "reaction_energy": -459,
      "error": 9
    }
  ]
}

{
  "reactant": "CC(C)N[SiH3]",
  "reactions_kj_mol": [
    {
      "product": "C=CC.N[SiH3]",
      "barrier": 322,
      "reaction_energy": 74,
      "error": 1,
      "type": "loss of propene"
    },
    {
      "product": "CC(C)=N.[SiH4]",
      "barrier": 325,
      "reaction_energy": 138,
      "error": 1
    },
    {
      "product": "CC1C[SiH2]N1.[H][H]",
      "barrier": 330,
      "reaction_energy": 117,
      "error": 1,
      "type": "loss of hydrogen"
    },
    {
      "product": "CC(C)=N[SiH3].[H][H]",
      "barrier": 420,
      "reaction_energy": 126,
      "error": 2,
      "type": "loss of hydrogen"
    },
    {
      "product": "CCCN[SiH3]",
      "barrier": 456,
      "reaction_energy": 11,
      "error": 1
    }
  ]
}

{
  "reactant": "CC(F)C(=S)N(C)O",
  "reactions_kj_mol": [
    {
      "product": "CC1S/C1=[N+](\\C)[O-].F",
      "barrier": 139,
      "reaction_energy": 154,
      "error": 2,
      "type": "loss of hydrogen fluoride"
    },
    {
      "product": "CS/C(=N/O)C(C)F",
      "barrier": 280,
      "reaction_energy": 4,
      "error": 2,
      "type": "[1,3] shift of a group"
    },
    {
      "product": "C=NC(=S)C(C)F.O",
      "barrier": 296,
      "reaction_energy": -43,
      "error": 3,
      "type": "loss of water"
    },
    {
      "product": "CC(F)S[C]N(C)O",
      "barrier": 376,
      "reaction_energy": 151,
      "error": 9,
      "type": "[1,2] shift of a group"
    }
  ]
}

{
  "reactant": "C=C(C)OC1(C)[BH2-][NH2+]1",
  "reactions_kj_mol": [
    {
      "product": "CC(=[NH2+])[BH2-]CC(C)=O",
      "barrier": 39,
      "reaction_energy": -89,
      "error": 2
    },
    {
      "product": "CC(C)=O.CC1=[NH+][BH2-]1",
      "barrier": 170,
      "reaction_energy": 61,
      "error": 2,
      "type": "loss of acetone"
    },
    {
      "product": "C=C1[BH2-][NH2+]1.CC(C)=O",
      "barrier": 223,
      "reaction_energy": 62,
      "error": 2,
      "type": "loss of acetone"
    },
    {
      "product": "C=C(C)O.CC1=[NH+][BH2-]1",
      "barrier": 228,
      "reaction_energy": 107,
      "error": 2
    },
    {
      "product": "CC(C)=O.CC1=[BH-][NH2+]1",
      "barrier": 260,
      "reaction_energy": 118,
      "error": 3,
      "type": "loss of acetone"
    },
    {
      "product": "C#CC.CC1(O)[BH2-][NH2+]1",
      "barrier": 341,
      "reaction_energy": 127,
      "error": 2
    }
  ]
}

{
  "reactant": "CP(C)c1ccc(CO)s1",
  "reactions_kj_mol": [
    {
      "product": "CP(C)C1=CCC2(CO2)S1",
      "barrier": 310,
      "reaction_energy": 125,
      "error": 3
    },
    {
      "product": "C=O.CP(C)c1cccs1",
      "barrier": 345,
      "reaction_energy": 83,
      "error": 9,
      "type": "loss of formaldehyde"
    },
    {
      "product": "CP1C[C@]12C=C[C@H](CO)S2",
      "barrier": 349,
      "reaction_energy": 100,
      "error": 3
    },
    {
      "product": "CP(C)C=C=CC(=S)CO",
      "barrier": 390,
      "reaction_energy": 177,
      "error": 3
    }
  ]
}

{
  "reactant": "CCC(O)/C(Cl)=C(\\F)C=O",
  "reactions_kj_mol": [
    {
      "product": "CC[C@H]1O[C@@]1(Cl)/C(F)=C\\O",
      "barrier": 250,
      "reaction_energy": 63,
      "error": 3
    },
    {
      "product": "CC[C@H]1O[C@]1(Cl)[C@H](F)C=O",
      "barrier": 317,
      "reaction_energy": 43,
      "error": 3
    },
    {
      "product": "C/C=C/C(Cl)=C(\\F)C=O.O",
      "barrier": 320,
      "reaction_energy": 32,
      "error": 3,
      "type": "loss of water"
    },
    {
      "product": "CC[C@H]1O[C@@]1(Cl)[C@@H](F)C=O",
      "barrier": 320,
      "reaction_energy": 50,
      "error": 3
    },
    {
      "product": "CC/C=C(\\Cl)C(F)=C=O.O",
      "barrier": 353,
      "reaction_energy": 90,
      "error": 3,
      "type": "loss of water"
    },
    {
      "product": "CC/C=C(/Cl)C(F)=C=O.O",
      "barrier": 361,
      "reaction_energy": 100,
      "error": 3,
      "type": "loss of water"
    },
    {
      "product": "CCC(O)=C=C(F)C=O.Cl",
      "barrier": 363,
      "reaction_energy": 103,
      "error": 3,
      "type": "loss of hydrogen chloride"
    },
    {
      "product": "CCC(O)C(Cl)=C=C=O.F",
      "barrier": 407,
      "reaction_energy": 76,
      "error": 3,
      "type": "loss of hydrogen fluoride"
    }
  ]
}